Calculated start, saddle point and product (electronic energies, gas phase; from a machine-learned potential, ±0.7 kcal/mol)

CN(S)/C(N)=N\N=C=S → C/N=C(N)/N=N\C(=S)S ([1,5] shift of a group)

Reactant (Å):
C -1.024 1.516 -0.826
N 0.001 0.582 -0.382
S 1.425 0.551 -1.307
C -0.387 -0.597 0.249
N -1.653 -1.053 0.007
N 0.345 -1.319 1.036
N 1.564 -0.770 1.304
C 2.570 -1.084 1.873
S 3.967 -1.320 2.569
H -0.540 2.464 -1.038
H -1.749 1.669 -0.029
H -1.535 1.181 -1.735
H 0.927 -0.023 -2.423
H -2.322 -0.438 -0.413
H -2.008 -1.715 0.674

Transition state (Å), 42.3 kcal/mol above it:
C -0.764 1.338 -1.103
N -0.065 0.551 -0.099
S 1.801 0.229 -0.580
C -0.713 -0.471 0.485
N -2.013 -0.773 0.117
N -0.157 -1.307 1.349
N 1.143 -1.250 1.630
C 2.059 -0.560 0.997
S 3.696 -0.507 1.313
H -0.057 2.036 -1.544
H -1.546 1.917 -0.609
H -1.211 0.724 -1.884
H 2.435 -0.802 -1.239
H -2.635 0.012 0.015
H -2.393 -1.492 0.712

Product (Å), at 7.5 kcal/mol:
C -0.659 1.788 -0.362
N -0.031 0.603 0.186
S 1.927 -1.407 -1.516
C -0.771 -0.394 0.420
N -2.112 -0.555 0.208
N -0.230 -1.613 0.993
N 0.976 -1.865 0.888
C 1.955 -1.080 0.207
S 3.119 -0.325 1.045
H 0.064 2.598 -0.386
H -1.515 2.116 0.240
H -1.009 1.605 -1.381
H 3.086 -0.776 -1.736
H -2.672 0.263 0.054
H -2.546 -1.316 0.697

Bond lengths, start to saddle to product (Å; atoms in order): N2–S3 1.70, 1.95, 3.28; S3–C8 3.75, 1.78, 1.75